Computed activation energies (electronic energies, gas phase; ±2 kcal/mol)

{
 "reactant": "ClC#CC1=C[C@@H]2S[C@H]12",
 "reactions_kcal_mol": [
  {
   "product": "ClC#C[C@@]12C=C[C@@H]1S2",
   "barrier": 19.6,
   "type": "[1,3] shift of a group"
  },
  {
   "product": "ClC#Cc1ccsc1",
   "barrier": 37.0,
   "type": "ring opening"
  },
  {
   "product": "ClC1=C=C2C=CC2S1",
   "barrier": 38.1,
   "type": "[1,5] shift of a group"
  },
  {
   "product": "S=C1C=CC1C#CCl",
   "barrier": 51.2
  },
  {
   "product": "S=C1C=C(C#CCl)C1",
   "barrier": 54.8
  }
 ]
}